[R]C=CC(C)=O (ring closure (ring of 4)): calculated barriers for 7 substituents R (gas phase, electronic energies; lowest routes found)

R = bromo: CC(=O)/C=C/Br → CC1=CC(Br)O1

R,barrier / kJ/mol,reaction energy / kJ/mol
dimethylamino,140 ± 2,+120 ± 2
fluoro,183 ± 2,+88 ± 2
bromo,197 ± 2,+102 ± 2
dimethylphosphino,199 ± 2,+108 ± 2
ethyl,211 ± 1,+104 ± 1
dihydroxyboryl,228 ± 2,+111 ± 2
H,228 ± 1,+111 ± 1